Easiest reactions found, calculated (gas phase, electronic energies; relative to separate molecules; products apart, ions in contact; machine-learned potential)

Start: O=NCCl
→ C#[N+][O-].Cl: activation energy 46.1 ± 0.3 kcal/mol, reaction energy +9.3 ± 0.3 kcal/mol  (loss of hydrogen chloride)
→ [O-]/[NH+]=C/Cl: activation energy 55.6 ± 0.3 kcal/mol, reaction energy -1.0 ± 0.3 kcal/mol  ([1,2] hydrogen shift)
→ O/N=C/Cl: activation energy 61.4 ± 0.3 kcal/mol, reaction energy -13.9 ± 0.3 kcal/mol  ([1,3] hydrogen shift)
→ ClN1CO1: activation energy 68.9 ± 0.3 kcal/mol, reaction energy +24.8 ± 0.3 kcal/mol

Start: CC(=O)/C=C(/[O-])C[N+](=O)[O-]
→ CC1=CC(=O)CO1.O=N[O-]: activation energy 33.8 ± 0.7 kcal/mol, reaction energy +11.6 ± 0.8 kcal/mol
→ CC(=O)C([O-])C(=O)CN=O: activation energy 49.4 ± 0.8 kcal/mol, reaction energy +19.8 ± 0.7 kcal/mol  ([1,4] shift of a group)
→ CC(=O)CC(=O)C=[N+]([O-])[O-]: activation energy 60.0 ± 0.7 kcal/mol, reaction energy +0.1 ± 0.7 kcal/mol  ([1,3] hydrogen shift)
→ CC(=O)/C=C([O-])\C=[N+](\[O-])O: activation energy 67.3 ± 0.7 kcal/mol, reaction energy +1.8 ± 0.7 kcal/mol  ([1,3] hydrogen shift)

Start: CC(C)=N/C(F)=C/N
→ CC1(C)N=C(F)C1N: activation energy 34.8 ± 0.6 kcal/mol, reaction energy +4.1 ± 0.6 kcal/mol  (ring closure (ring of 4))
→ C=C(C)/N=C(\F)CN: activation energy 60.3 ± 0.6 kcal/mol, reaction energy +0.3 ± 0.6 kcal/mol  ([1,5] hydrogen shift)
→ C=C(C)N/C(F)=C/N: activation energy 67.0 ± 0.6 kcal/mol, reaction energy +6.2 ± 0.6 kcal/mol  ([1,3] hydrogen shift)
→ C[C@H]1C[C@@H](N)C(F)=N1: activation energy 70.5 ± 0.6 kcal/mol, reaction energy -14.8 ± 0.6 kcal/mol

Start: CC1CCP1.NC1=CCC=C1
→ C[C@H]1CCP1[C@@H]1CCC=C1N: activation energy 29.5 ± 0.8 kcal/mol, reaction energy -24.4 ± 0.8 kcal/mol  (addition)
→ C[C@H]1CCP1[C@H]1C=C(N)CC1: activation energy 29.7 ± 0.8 kcal/mol, reaction energy -23.3 ± 0.8 kcal/mol  (addition)